Reactions found by calculation (electronic energies, gas phase; relative to separate molecules; machine-learned potential, ±3 kJ/mol)

CC1N[C:2](C)=[N:3]1.NC(CO)[SiH3:1]>>C[C@@H]1N[C@@H:2](C)[N:3]1[SiH2:1][C@@H](N)CO
broken Si1–H4; formed Si1–N3, H4–C2
activation energy 176 kJ/mol   energy change -126 kJ/mol

CC1N=[C:2](C)[NH:3]1.OCC([SiH3])[NH2:1]>>C[C@@H](/N=[C:2](/C)[NH:1][C@H]([SiH3])CO)[NH2:3]
broken N1–H4, C2–N3; formed N1–C2, H4–N3
activation energy 245 kJ/mol   energy change -104 kJ/mol